Computed activation energies (electronic energies, gas phase; ±0.7 kcal/mol)

Reactions of C[C@@]1(OCF)C[C@@]2(N)O[C@@H]12
→ C[C@@]1(OCF)C[C@]1(N)C=O: barrier 22.1 kcal/mol
→ C[C@@]1(OCF)C=C(N)[C@H]1O: barrier 42.6 kcal/mol
→ C=C1C[C@@]2(N)O[C@@H]12.OCF: barrier 72.6 kcal/mol
→ CC1=C[C@@]2(N)O[C@@H]12.OCF: barrier 73.0 kcal/mol